Ring closure (ring of 6): 8 computed examples (gas phase, no zero-point energy)

barrier, reaction energy in kJ/mol
- C=C=C(CC)/N=C(/Br)C#N → C=C1N=C=C(Br)N=C1CC: 138 ± 3, 79 ± 9
- CC/C(C#CO)=N/C(N)=O → CCC1=C=C(O)OC(N)=N1: 76 ± 3, 21 ± 3
- C=C(C)/N=N\C(=O)O → CC1=NN=C(O)OC1: 125 ± 3, -38 ± 2
- C#CCC/C([O-])=C/C(C)=O → CC(=O)C1C=[C-]CCC1=O: 125 ± 2, 86 ± 2
- C=NC(=C\O)/C=C(/CO)N=C → C=NC1=CC(CO)=NCC1O: 93 ± 3, -94 ± 3
- C#C/N=C1/COCCC1=C → C1=CCC2=C(COCC2)N=1: 143 ± 3, 5 ± 3
- C#C/C=C(/S)N=C → SC1=NCC=C=C1: 119 ± 2, 16 ± 2
- CNN(CPC=C=S)PN → C[NH+]1C([S-])=CPCN1PN: 61 ± 3, -27 ± 3